Calculated reactions, lowest barriers found (gas phase, no zero-point energy; relative to separate molecules; ±3 kJ/mol)

product, barrier, reaction energy (kJ/mol)

**C/N=C\N(C)P.CB1CC12CC2**
C/N=C(/B(C)CC1CC1)N(C)P	94	-188

* * *

**C/N=C(/CCOC)C(C)=O**
C=N/C(CCOC)=C(/C)O	156	11